Computed activation energies (gas phase, no zero-point energy; relative to separate molecules; closed-shell steps only; machine-learned potential)

Cl/C=C1/O[SiH2]C([NH:2][OH:3])=C1[NH2:1]>>Cl/C=C1/O[SiH2]C(=[NH:2])C1=[NH:1].[OH2:3]
broken N1–H4, N2–O3; formed O3–H4
activation energy 25.1 ± 0.7 kcal/mol

N[C:1]1=C([NH:2][OH:3])[SiH2]O/C1=C/Cl>>N[C:1]1([OH:3])C(=[NH:2])[SiH2]O/C1=C/Cl
broken N2–O3; formed C1–O3
activation energy 34.0 ± 0.7 kcal/mol

Cl/C=C1/O[SiH2][C:2](N[OH:3])=C1[NH2:1]>>Cl/C=C1/O[SiH2][CH:2](N[OH:3])C1=[NH:1]
broken N1–H4, O3–H5; formed C2–H5, O3–H4
activation energy 59.2 ± 0.7 kcal/mol

NC1=C(NO)[SiH2:1]O/C1=[CH:2]/Cl>>Nc1c([CH2:2]Cl)o[siH:1]c1NO
broken Si1–H3; formed C2–H3
activation energy 66.1 ± 0.7 kcal/mol

C[C:3](=O)[B:4]1CO1.Clc1n[c:2](=[O:1])o[pH]1>>C[C:3](=O)[C:2]1([O:1][B:4]2CO2)N=C(Cl)PO1
broken C3–B4; formed O1–B4, C2–C3
activation energy 20.0 ± 0.9 kcal/mol

C1OB1C([CH3:3])=[O:4].O=c1o[pH][c:2](Cl)[n:1]1>>O=C1OP[C:2](Cl)([O:4]C(B2CO2)=[CH2:3])[NH:1]1
broken C3–H5; formed N1–H5, C2–O4
activation energy 30.5 ± 0.9 kcal/mol

C1OB1C([CH3:3])=[O:4].Clc1n[c:2](=[O:1])o[pH]1>>ClC1=N[C:2]([OH:1])([O:4]C(B2CO2)=[CH2:3])OP1
broken C3–H5; formed O1–H5, C2–O4
activation energy 34.9 ± 0.9 kcal/mol

CC(C)[CH2:1]C(=O)F.C[S+](C)[CH2-:2]>>CC(C)/[CH:1]=C(\[O-])F.C[S+](C)[CH3:2]
broken C1–H3; formed H3–C2
activation energy 14.8 ± 0.8 kcal/mol

C=C(C)CN[BH2:2].CC1=[C-][S+]=[C:1]=C1C>>C=C(C)CN[BH:2][CH:1]1S[C]C(C)=C1C
broken B2–H3; formed C1–B2, C1–H3
activation energy 3.2 ± 0.9 kcal/mol

C=C1CC([C:1]#C[OH:2])OC=C1C>>C=C1CC([CH:1]=C=[O:2])OC=C1C
broken O2–H3; formed C1–H3
activation energy 59.3 ± 0.4 kcal/mol

CC(C)(Cl)[S:3][CH:1](C)[OH:2]>>CC(C)(Cl)[SH:3].C[CH:1]=[O:2]
broken C1–S3, O2–H4; formed S3–H4
activation energy 46.7 ± 0.6 kcal/mol

CC(C)(Cl)S[CH:2]([CH3:1])[OH:3]>>CC(C)(Cl)S[CH:2]=[CH2:1].[OH2:3]
broken C1–H4, C2–O3; formed O3–H4
activation energy 70.1 ± 0.6 kcal/mol

CC(O)[S:1][C:2](C)(Cl)[CH3:3]>>CC(O)[SH:1].C[C:2](Cl)=[CH2:3]
broken S1–C2, C3–H4; formed S1–H4
activation energy 72.9 ± 2.1 kcal/mol